Isomers, calculated energies in kcal/mol (gas phase, electronic energies; best shapes found)

COC(=N)NCC=N < COC1=NNCCN1 < C=CN/N=C(\N)OC < COC1[N-]NCC=[NH+]1
0.0, 10.8 ± 0.6, 19.3 ± 0.6, 77.6 ± 2.1